Calculated reactions (gas phase, electronic energies; relative to separate molecules; machine-learned potential, ±0.4 kcal/mol)

CC[OH:3].O/[CH:2]=[CH:1]/C1CO1>>CC[O:3][C@@H:2](O)[CH2:1][C@H]1CO1
broken O3–H4; formed C1–H4, C2–O3
activation energy 50.1 kcal/mol, reaction energy -23.2 kcal/mol

CC[OH:3].O/[CH:2]=[CH:1]/C1CO1>>CC[O:3][C@@H:1]([C@H]1CO1)[CH2:2]O
broken O3–H4; formed C1–O3, C2–H4
activation energy 64.4 kcal/mol, reaction energy -13.1 kcal/mol


C(/N=C1/CCO[CH2:2]1)=[CH2:1]>>C(=N/C1=[CH:2]OCC1)/[CH3:1]
broken C2–H3; formed C1–H3
activation energy 35.9 kcal/mol, reaction energy -0.2 kcal/mol